[1,3] hydrogen shift, calculated reaction energy (electronic energies, gas phase; closed-shell steps only; ±0.6 kcal/mol)

reaction energy in kcal/mol
CCNC(O)(O)S | CC[NH2+]C(O)(O)[S-] | 9
CC#CCCN(S)NC(C)O | CC#CCCN([S-])[NH2+]C(C)O | 22
C=CNC(=O)Nc1ccc(F)cc1 | C=C/N=C(/O)Nc1ccc(F)cc1 | 16
C[Si](C)(C)NC(=O)NC(F)F | C[Si](C)(C)/N=C(/O)NC(F)F | 17
NC(=O)NCc1ccccc1 | N=C(O)NCc1ccccc1 | 16
C#CCNC(N)=O | C#CCNC(=N)O | 15
NC(=O)NCCl | N=C(O)NCCl | 15
C=C(S)C(Br)=C=O | CC(=S)C(Br)=C=O | -9
Nc1ccc(NC(=O)NCCl)cc1 | Nc1ccc([NH2+]/C([O-])=N/CCl)cc1 | 32
CS(C)=O | [CH2-][S+](C)O | 28
NNC(=O)N[SiH3] | N/N=C(/O)N[SiH3] | 21
CC(=O)CNC(N)=O | C/C(O)=C\NC(N)=O | 13
C=CNC(N)=O | C/C=N/C(N)=O | 0
C=C(CC(=S)NC)NC | CNC(=S)/C=C(/C)NC | -7
C[C@H](CC=O)[C@@H](C)N | C[C@H](/C=C\O)[C@@H](C)N | 9